Computed reactions, easiest found (gas phase, electronic energies; reactants and products apart; closed-shell steps only)

Reactant: N#CC(=O)Cl.N=C1BSC1
Product: N#C[C@]1(Cl)N[C@@]2(BO1)CS2
Barrier: 14 ± 3 kJ/mol
Reaction energy: -152 ± 3 kJ/mol

Reactant: N#CC(=O)Cl.N=C1BSC1
Product: N=C=C(Cl)OB1SCC1=N
Barrier: 172 ± 3 kJ/mol
Reaction energy: -70 ± 3 kJ/mol

Reactant: N#CC(=O)Cl.N=C1BSC1
Product: N=C(NC1=CSB1)C(=O)Cl
Barrier: 188 ± 3 kJ/mol
Reaction energy: -49 ± 3 kJ/mol

Reactant: C=C1OC[C@H](C)[C@@H]1BO
Product: B=O.CC1=CC(C)CO1
Barrier: 99 ± 3 kJ/mol
Reaction energy: 48 ± 3 kJ/mol

Reactant: C=C1OC[C@H](C)[C@@H]1BO
Product: C=C(C)C(BO)C(C)=O
Barrier: 304 ± 9 kJ/mol
Reaction energy: -11 ± 3 kJ/mol

Reactant: C=C1OC[C@H](C)[C@@H]1BO
Product: C#C[C@@H](BO)[C@@H](C)CO
Barrier: 358 ± 3 kJ/mol
Reaction energy: 107 ± 3 kJ/mol

Reactant: COC#CC=N.N#CC(=O)C=O
Product: COC(=C=C=N)C(O)C(=O)C#N
Barrier: 99 ± 4 kJ/mol
Reaction energy: -133 ± 4 kJ/mol

Reactant: COC#CC=N.N#CC(=O)C=O
Product: COC(=C=C=N)C(O)(C#N)C=O
Barrier: 105 ± 4 kJ/mol
Reaction energy: -131 ± 4 kJ/mol

Reactant: COC#CC=N.N#CC(=O)C=O
Product: COC1=C=CNC(C(=O)C=O)=N1
Barrier: 105 ± 4 kJ/mol
Reaction energy: -153 ± 4 kJ/mol

Reactant: COC#CC=N.N#CC(=O)C=O
Product: COC(=C=C=N)OCC(=O)C#N
Barrier: 148 ± 9 kJ/mol
Reaction energy: -109 ± 4 kJ/mol

Reactant: CB(OC#N)C1OCO1
Product: C=O.CB(C=O)OC#N
Barrier: 166 ± 3 kJ/mol
Reaction energy: -4 ± 3 kJ/mol

Reactant: CC#CC(=N)C(=O)O
Product: CC#CC(=[NH2+])C(=O)[O-]
Barrier: 74 ± 2 kJ/mol
Reaction energy: 67 ± 2 kJ/mol

Reactant: CC#CC(=N)C(=O)O
Product: CC=C=C=N.O=C=O
Barrier: 241 ± 2 kJ/mol
Reaction energy: 16 ± 2 kJ/mol

Reactant: CC#CC(=N)C(=O)O
Product: C/C=C1N=C/1C(=O)O
Barrier: 359 ± 3 kJ/mol
Reaction energy: 116 ± 2 kJ/mol

Reactant: C=C(OC)C1=CO1
Product: COC1=C(C=O)C1
Barrier: 24 ± 2 kJ/mol
Reaction energy: -155 ± 1 kJ/mol

Reactant: S=NC1=NCCC1
Product: C1CN2S3=NC23C1
Barrier: 81 ± 9 kJ/mol
Reaction energy: -5 ± 9 kJ/mol

Reactant: S=NC1=NCCC1
Product: S/N=C1\CCC=N1
Barrier: 228 ± 9 kJ/mol
Reaction energy: -91 ± 9 kJ/mol

Reactant: S=NC1=NCCC1
Product: C=CCN=C=NS
Barrier: 253 ± 9 kJ/mol
Reaction energy: 25 ± 9 kJ/mol

Reactant: CC1(O)C=CO1
Product: C/C(O)=C\C=O
Barrier: 62 ± 1 kJ/mol
Reaction energy: -104 ± 1 kJ/mol

Reactant: CC1(O)C=CO1
Product: C#C.CC(=O)O
Barrier: 241 ± 1 kJ/mol
Reaction energy: -3 ± 1 kJ/mol

Reactant: CCN=C=CF.CP(Br)C=C=O
Product: CCN1C(=O)C(P(C)Br)/C1=C/F
Barrier: 77 ± 9 kJ/mol
Reaction energy: -206 ± 4 kJ/mol

Reactant: CCN=C=CF.CP(Br)C=C=O
Product: C/C=N/C(=C/F)C(C=O)P(C)Br
Barrier: 112 ± 4 kJ/mol
Reaction energy: -148 ± 4 kJ/mol

Reactant: CCN=C=CF.CP(Br)C=C=O
Product: CC/N=C(/CF)C(=C=O)P(C)Br
Barrier: 130 ± 4 kJ/mol
Reaction energy: -173 ± 4 kJ/mol

Reactant: CCN=C=CF.CP(Br)C=C=O
Product: C/C=N/C(=C/F)O/C=C\P(C)Br
Barrier: 189 ± 4 kJ/mol
Reaction energy: -86 ± 4 kJ/mol

Reactant: C/C=C(/O)OC(CC)CC
Product: CC=C=O.CCC(O)CC
Barrier: 189 ± 2 kJ/mol
Reaction energy: 60 ± 2 kJ/mol

Reactant: COB1CC1Cl.OC1=CC1(F)Cl
Product: COB(Cl)[C@H](Cl)C[C@@H]1C(O)=C1F
Barrier: 74 ± 4 kJ/mol
Reaction energy: -258 ± 4 kJ/mol

Reactant: COB1CC1Cl.OC1=CC1(F)Cl
Product: COB1CC1Cl.O=C=CC(F)Cl
Barrier: 174 ± 4 kJ/mol
Reaction energy: -142 ± 4 kJ/mol

Reactant: COB1CC1Cl.OC1=CC1(F)Cl
Product: COB1CC1Cl.O=C1CC1(F)Cl
Barrier: 190 ± 4 kJ/mol
Reaction energy: -22 ± 4 kJ/mol

Reactant: C#C/N=C1/CO1.CC(P)ON
Product: CC(P)(C[C]/N=C1/CO1)ON
Barrier: 234 ± 9 kJ/mol
Reaction energy: -1 ± 3 kJ/mol